Lowest calculated barriers found (gas phase, no zero-point energy; reactants and products apart)

reaction, barrier, reaction energy (kJ/mol)
C/C(N)=C(\C)S.N#CN(Br)CF -> CC(=N)C(C)(S)C(=N)N(Br)CF | 92 ± 4 | -82 ± 4
C=CC1=CC/C1=C\C -> C=CC(=C=CC)C=C | 171 ± 1 | +32 ± 1
C=CC1=CC/C1=C\C -> C=CC1=C(CC)C=C1 | 359 ± 1 | +132 ± 1
C=C(CC)[C@](C)(Br)[C@](C)(F)S -> CC(F)=S.CC/C(C)=C(/C)Br | 164 ± 3 | +54 ± 3
C=C(CC)[C@](C)(Br)[C@](C)(F)S -> C=C(CC)C(C)(Br)C(C)=S.F | 191 ± 3 | +40 ± 3
C=C(CC)[C@](C)(Br)[C@](C)(F)S -> CC[C@@]1(C)S[C@@](C)(F)[C@@]1(C)Br | 204 ± 9 | -46 ± 3
C=C(CC)[C@](C)(Br)[C@](C)(F)S -> Br.C=C(CC)C(=C)C(C)(F)S | 232 ± 3 | +82 ± 3
C=C(CC)[C@](C)(Br)[C@](C)(F)S -> C=C(F)S.CC/C(C)=C(\C)Br | 265 ± 3 | +107 ± 3
C=C(CC)[C@](C)(Br)[C@](C)(F)S -> C=C(F)C(C)(Br)C(=C)CC.S | 295 ± 3 | +92 ± 3
C=C(CC)[C@](C)(Br)[C@](C)(F)S -> C=C(CC)C(C)Br.CC(F)=S | 326 ± 3 | +55 ± 3
C=C(CC)[C@](C)(Br)[C@](C)(F)S -> C.C=C(CC)C(C)(Br)C(F)=S | 387 ± 9 | +71 ± 3
C=CC/C=C\O.CN/C=C/CS -> C/N=C/[C@H](CS)[C@@H](C)C/C=C\O | 128 ± 4 | -114 ± 4
C=CC/C=C\O.CN/C=C/CS -> C=CCC[C@H](O)[C@@H](/C=C/S)NC | 155 ± 4 | -81 ± 4
C=CC/C=C\O.CN/C=C/CS -> CN/C=C/CSCCC/C=C\O | 232 ± 9 | -93 ± 4
C=CC/C=C\O.CN/C=C/CS -> CN(/C=C/CS)CCC/C=C\O | 255 ± 4 | -78 ± 4